Calculated barriers (gas phase, no zero-point energy; ±0.6 kcal/mol)

Reactions of C=C(C)C(=S)OC(C)O
→ C=C(C)C(=O)S.CC=O: activation energy 21.4 kcal/mol
→ C=C(C)C(=O)S.C=CO: activation energy 45.4 kcal/mol
→ C=C(C)[C@]1(S)O[C@H](C)O1: activation energy 60.6 kcal/mol

---

Reactions of CCC1=C[C@@H](CN)[C@@H]1ONC
→ CCC(/C=C/CN)=C\ONC: activation energy 29.0 kcal/mol
→ C=N.CC[C@@H]1C=C[C@@H]1ONC: activation energy 60.2 kcal/mol
→ CCC1=CC(CN)C1=O.CN: activation energy 68.2 kcal/mol
→ C=N.CCC1=CCC1ONC: activation energy 105.1 kcal/mol

---

Reactions of NC12CC=C1CCC2
→ C=CC1=C(N)CCC1: activation energy 31.6 kcal/mol
→ C=CC1(N)CCC1=C: activation energy 74.4 kcal/mol
→ CCCC1=CC=C1N: activation energy 96.3 kcal/mol